Calculated reactions (electronic energies, gas phase; relative to separate molecules; closed-shell steps only; machine-learned potential)

reactant: N=C1C2CCCNN12
product: NC1=[N+]2[N-]CCCC12
barrier: 42 ± 1 kcal/mol

reactant: N=C1C2CCCNN12
product: N=C=NCCCC=N
barrier: 46 ± 1 kcal/mol

reactant: N=C1C2CCCNN12
product: N=CCCC1N=C1N
barrier: 48 ± 1 kcal/mol

reactant: N=C1C2CCCNN12
product: N#CN1CCCCN1
barrier: 80 ± 1 kcal/mol

reactant: CC/C(=N/C)C(O)CC
product: C=C.CC/C(=C/O)NC
barrier: 65 ± 1 kcal/mol

reactant: CC/C(=N/C)C(O)CC
product: C/C=C(/NC)C(O)CC
barrier: 67 ± 1 kcal/mol

reactant: CC/C(=N/C)C(O)CC
product: CC.CCC=O.[C-]#[N+]C
barrier: 81 ± 1 kcal/mol

reactant: CC/C(=N/C)C(O)CC
product: C=C.CCC(O)/C=N/C
barrier: 82 ± 2 kcal/mol

reactant: COCCSC.CSC(=N)ON
product: C/N=C(\ON)SC.CSCCO
barrier: 86 ± 1 kcal/mol

reactant: CC(=C=O)OC1(F)NS1
product: CC(=C=O)O/C(F)=[NH+]\[S-]
barrier: 20 ± 1 kcal/mol

reactant: CC(=C=O)OC1(F)NS1
product: CC(=O)C(=O)NC(F)=S
barrier: 28 ± 2 kcal/mol

reactant: N#C/C=C/PC(=O)N=S
product: N#C/C=C/P=C(\[O-])N=[SH+]
barrier: 21 ± 2 kcal/mol

reactant: N#C/C=C/PC(=O)N=S
product: N#C/C=C/P=C(\[O-])[NH+]=S
barrier: 26 ± 2 kcal/mol

reactant: C=C1C=NC(=O)C(Cl)C1
product: C=C1C=CC(=O)N=C1.Cl
barrier: 59 ± 1 kcal/mol

reactant: C=C1C=NC(=O)C(Cl)C1
product: C=C1C=N/C(=C\Cl)OC1
barrier: 71 ± 1 kcal/mol

reactant: C=C1C=NC(=O)C(Cl)C1
product: C=C1C=N/C(=C/Cl)OC1
barrier: 71 ± 1 kcal/mol

reactant: C=C1C=NC(=O)C(Cl)C1
product: C=C1C=NC(O)=C(Cl)C1
barrier: 72 ± 1 kcal/mol

reactant: C=C1C=NC(=O)C(Cl)C1
product: C=C1CN=C2OC2(Cl)C1
barrier: 82 ± 1 kcal/mol

reactant: C=C(C)N(C)P1NS1.CC(=N)NC=O
product: CC(=N)/N=C\[O-].CC(C)=[N+](C)P1NS1
barrier: 40 ± 1 kcal/mol

reactant: COC(=N)CC(C)O
product: C=C(N)OC.CC=O
barrier: 39 ± 1 kcal/mol

reactant: COC(=N)CC(C)O
product: CO[C@@]1(N)C[C@H](C)O1
barrier: 53 ± 1 kcal/mol

reactant: COC(=N)CC(C)O
product: C/C=C/C(=N)OC.O
barrier: 68 ± 1 kcal/mol

reactant: COC(=N)CC(C)O
product: CC1CC(=N)O1.CO
barrier: 70 ± 1 kcal/mol

reactant: COC(=N)CC(C)O
product: C=CCC(=N)OC.O
barrier: 74 ± 1 kcal/mol

reactant: COC(=N)CC(C)O
product: CO/C(N)=C/C(C)O
barrier: 75 ± 1 kcal/mol

reactant: COC(=N)CC(C)O
product: CC=O.COC(C)=N
barrier: 91 ± 1 kcal/mol

reactant: COC(=N)CC(C)O
product: C.COC(=N)CC=O
barrier: 92 ± 1 kcal/mol